Isomers by computed energy, kcal/mol (gas phase, no zero-point energy; best shapes found; machine-learned potential, ±0.6 kcal/mol)

CCC1=C=C(C)C(C)CO1  0
C=CCOC(C#CC)CC  2
CCC1=C2[C@@H](C)[C@]2(C)CO1  7

---

NP1C=C=CSCC1  0
NC1SCCP2=CC=21  11
N/C=C1/CP1CC=S  13
NC1=C=CPCCS1  13
N=CC1=P(CCS)=C1  21
N=CSCCP1=CC=1  23
C=CP1C=C1C(N)S  27

---

CC/C(F)=C(/C)C(=N)F  0
CC/C(F)=C(\C)C(=N)F  4
CC[C@@]1(F)N=C(F)[C@H]1C  9
C[C@@]12CC[C@]1(F)N[C@H]2F  16
CCC1(F)NC(F)=C1C  21

---

C=C(OC(C)=O)C(C)=O  0
CC(=O)O/C(C)=C/C=O  3
CC(=O)CC(=O)C1CO1  26
C=C(OC(C)=O)C1CO1  30

---

O=C([O-])OC[N+](=O)[O-]  0
O=[N+]([O-])CC1([O-])OO1  89
O=C(C[N+](=O)[O-])O[O-]  90
O=NOCC(=O)O[O-]  95

---

C[C@@]12C=N[C@@H]1OC(=S)C2=O  0
CC1=CN2SC(=O)C(=O)C12  4
C=C1C=NC1OC(=S)C=O  24
CC(/C=N\[S+]=C=C=O)=C\[O-]  32
CC1=CN2SC(=C=O)OC12  37